Calculated reaction energies (electronic energies, gas phase; products apart; closed-shell steps only; ±0.5 kcal/mol)

CCCCC1CP1

| product | reaction energy (kcal/mol) |
|---|---|
| C=C(P)CCCC | 4 |
| CCC/C=C/CP | 3 |

---

Br[SiH]1CCCOC1

| product | reaction energy (kcal/mol) |
|---|---|
| C[Si]1(Br)CCCO1 | -48 |
| C=CCOC[SiH2]Br | 29 |
| C=CC[SiH](Br)CO | 10 |
| C[SiH](Br)CCC=O | -10 |
| Br[SiH]1[CH-]CC[OH+]C1 | 77 |
| Br.C1=[SiH]COCC1 | 79 |

---

CC/C(C)=C\COC(C)=O

| product | reaction energy (kcal/mol) |
|---|---|
| C=C1OC[C@@H]([C@@H](C)CC)O1 | 16 |
| C=C(O)OC/C=C(/C)CC | 27 |
| CC/C(C)=C\C=O.CC=O | 27 |
| C=C=O.CC/C(C)=C\CO | 41 |
| CC[C@@H](C)[C@H]1COC(=O)C1 | -13 |